Easiest reactions found, calculated (electronic energies, gas phase; reactants and products apart; closed-shell steps only; machine-learned potential)

# CC(O)=C=NN.CO[C@@H]1O[C@@H]1F

| product | barrier (kcal/mol) | reaction energy (kcal/mol) | kind |
|---|---|---|---|
| CO[C@H](O)[C@@H](F)OC(C)=C=NN | 42.4 ± 0.9 | -32.7 ± 0.8 |  |

* * *

# CC1C/C1=C\Br

| product | barrier (kcal/mol) | reaction energy (kcal/mol) | kind |
|---|---|---|---|
| C=CC(=C)CBr | 72.7 ± 0.4 | -19.3 ± 0.4 |  |

* * *

# C[Si](C)(C)CC(=O)OC(=O)CC=O

| product | barrier (kcal/mol) | reaction energy (kcal/mol) | kind |
|---|---|---|---|
| C[Si](C)(C)CC(=O)O.O=C=CC=O | 30.3 ± 0.9 | +18.7 ± 0.9 |  |
| C.C[Si](C)=CC(=O)OC(=O)CC=O | 78.2 ± 0.9 | +45.0 ± 0.9 | loss of methane |
| C[Si](C)(C)COC(=O)CC=O.[C-]#[O+] | 94.9 ± 0.9 | +19.9 ± 0.9 | loss of carbon monoxide |